Easiest reactions found, calculated (gas phase, no zero-point energy; products apart; closed-shell steps only)

CB1C(CP)CN1C
* C=NCC(BC)CP, barrier 51.8 ± 0.6 kcal/mol; reaction energy 36.3 ± 0.6 kcal/mol
* CBN(C)C/C=C/P, barrier 54.2 ± 0.6 kcal/mol; reaction energy 5.0 ± 0.6 kcal/mol
* CBN(C)C/C=C\P, barrier 55.4 ± 0.6 kcal/mol; reaction energy 6.6 ± 0.6 kcal/mol
* C[BH-]1C(CP)C=[N+]1C, barrier 63.5 ± 0.6 kcal/mol; reaction energy 23.8 ± 0.6 kcal/mol  (hydrogen shift)
* CB1CC(P)CN1C, barrier 71.0 ± 0.6 kcal/mol; reaction energy -20.9 ± 0.6 kcal/mol
* C=BN(C)CCCP, barrier 77.0 ± 0.6 kcal/mol; reaction energy 26.4 ± 0.6 kcal/mol

---

CC(Cl)[Br+][Al-]([Cl])([Cl])[Cl]
* CC(Cl)[Cl+][Al-]([Cl])([Cl])[Br], barrier 31.8 ± 0.7 kcal/mol; reaction energy 1.9 ± 0.6 kcal/mol  ([1,3] shift of a group)
* C[C](Cl)(Br)[Al-]([Cl])([Cl])[ClH+], barrier 57.6 ± 0.6 kcal/mol; reaction energy 38.5 ± 0.6 kcal/mol

---

C=C(OC)C(C)(N)CN=O
* C=C(OC)C(C)=N.C=NO, barrier 25.4 ± 0.7 kcal/mol; reaction energy 4.9 ± 0.7 kcal/mol
* C=NOC/C(OC)=C(/C)N, barrier 35.8 ± 0.8 kcal/mol; reaction energy -2.7 ± 0.7 kcal/mol  ([3,3] sigmatropic shift)
* CO[C@]1(C)ON=C[C@@]1(C)N, barrier 51.2 ± 0.7 kcal/mol; reaction energy -30.3 ± 0.7 kcal/mol
* C=C(OC)C(C)(N)/C=[NH+]/[O-], barrier 53.5 ± 0.7 kcal/mol; reaction energy -4.1 ± 0.7 kcal/mol
* C=C(OC)C(C)(N)/C=N/O, barrier 64.5 ± 0.7 kcal/mol; reaction energy -14.5 ± 0.7 kcal/mol  ([1,3] hydrogen shift)
* C#CC(C)(N)CN=O.CO, barrier 82.3 ± 0.7 kcal/mol; reaction energy 37.2 ± 0.7 kcal/mol  (loss of methanol)

---

NC1=NCP(O)N(C=O)O1
* C=NC(N)=O.O=C/N=P\O, barrier 14.6 ± 0.8 kcal/mol; reaction energy -22.6 ± 0.8 kcal/mol  (retro-[4+2] cycloaddition)
* C=NC(=[NH2+])OP(O)/N=C\[O-], barrier 19.5 ± 0.7 kcal/mol; reaction energy -33.7 ± 0.7 kcal/mol
* [NH2+]=C1NCP([O-])N(C=O)O1, barrier 24.1 ± 0.7 kcal/mol; reaction energy 14.2 ± 0.7 kcal/mol  ([1,4] hydrogen shift)
* N/C(=N/CP=O)O/N=C\O, barrier 38.9 ± 0.8 kcal/mol; reaction energy 26.8 ± 0.7 kcal/mol
* N=C1NCP(O)N(C=O)O1, barrier 49.4 ± 0.7 kcal/mol; reaction energy 3.0 ± 0.7 kcal/mol  ([1,3] hydrogen shift)

---

CCC(=C=S)/C(C)=C(/C)O
* CC/C(C=S)=C(\C)C(C)=O, barrier 25.8 ± 2.1 kcal/mol; reaction energy -10.0 ± 0.7 kcal/mol  ([1,5] hydrogen shift)

---

CNC[C@H]1C[C@H]1C
* C/C=C/CCNC, barrier 68.9 ± 0.5 kcal/mol; reaction energy -6.7 ± 0.5 kcal/mol
* CN/C=C/C(C)C, barrier 71.0 ± 2.1 kcal/mol; reaction energy -12.1 ± 0.5 kcal/mol
* CCC/C=C/NC, barrier 71.6 ± 2.1 kcal/mol; reaction energy -10.6 ± 0.5 kcal/mol
* CNCC=C(C)C, barrier 71.6 ± 2.1 kcal/mol; reaction energy -8.4 ± 0.5 kcal/mol
* C=CCCCNC, barrier 76.5 ± 2.1 kcal/mol; reaction energy -4.4 ± 0.5 kcal/mol

---

C[SiH2]C(=S)/C(Br)=N/SC
* CSN/C(Br)=C1/S[SiH]1C, barrier 51.5 ± 2.1 kcal/mol; reaction energy -5.3 ± 0.6 kcal/mol
* CS/N=C(\Br)[C@H]1S[Si@H]1C, barrier 55.2 ± 0.6 kcal/mol; reaction energy -18.5 ± 0.6 kcal/mol
* CS/N=C/C(=S)[SiH](C)Br, barrier 60.4 ± 0.6 kcal/mol; reaction energy -33.7 ± 0.6 kcal/mol
* C=S.C[SiH2]C(=S)C(=N)Br, barrier 64.0 ± 0.6 kcal/mol; reaction energy 27.3 ± 0.6 kcal/mol

---

CN1COCC(C)(C)N1
* [CH]N(C)NC(C)(C)CO, barrier 56.0 ± 0.6 kcal/mol; reaction energy 37.1 ± 0.7 kcal/mol
* C/N=C/OCC(C)(C)N, barrier 68.0 ± 2.1 kcal/mol; reaction energy -20.5 ± 0.6 kcal/mol
* C=NCOCC(C)(C)N, barrier 72.8 ± 0.6 kcal/mol; reaction energy -7.6 ± 0.6 kcal/mol
* C.CC1=NN(C)COC1, barrier 89.3 ± 2.1 kcal/mol; reaction energy 9.1 ± 0.6 kcal/mol  (loss of methane)
* CCC1(C)NN(C)CO1, barrier 92.8 ± 0.6 kcal/mol; reaction energy -3.5 ± 0.6 kcal/mol
* [CH2-][OH+]CN(C)N=C(C)C, barrier 99.3 ± 0.7 kcal/mol; reaction energy 90.5 ± 0.7 kcal/mol
* COCN(C)N=C(C)C, barrier 107.7 ± 0.7 kcal/mol; reaction energy 11.3 ± 0.7 kcal/mol